Computed reactions, easiest found (gas phase, no zero-point energy; products apart; closed-shell steps only; machine-learned potential, ±0.7 kcal/mol)

reaction, barrier, reaction energy (kcal/mol)
CCN/C(=C\O)N=C(C)C>>C=C.CC(C)=NC(=N)CO,55,+16